Calculated relative energies of isomers, eV (gas phase, no zero-point energy; best shapes found; from a machine-learned potential, ±0.03 eV)

isomer,energy
CS(=O)CC(=O)/N=C/ON=O,0.00
CS(=O)CC(=O)/N=C/[N+](=O)[O-],0.47
CS(=O)C1C(=O)N1/C=[N+](/[O-])O,2.22

---

isomer,energy
C[C@@](N)(O)[C@](C)(O)C=O,0.00
C[C@@]1(N)O[C@H](O)[C@@]1(C)O,0.53
[CH2-][C@@]([NH3+])(O)[C@](C)(O)C=O,2.90

---

isomer,energy
C=NC(=O)CC(=O)OC,0.00
COC1=CC(=O)NCO1,0.01
C=NC(=O)/C=C(\O)OC,0.35
C=N/C(O)=C\C(=O)OC,0.53
C=C(OC)OCN=C=O,0.89
C/N=C1/OC1C(=O)OC,1.50

---

isomer,energy
C[C@@]12S[C@@H]1C=CCC2=O,0.00
C=C1SCC=CCC1=O,0.56
C=CC1CC(=O)C(=S)C1,0.58
C=CC1CSC(=C=O)C1,0.94
C=C/C=C\C(=O)C(=C)S,1.05

---

isomer,energy
CO[SiH]1CCOC(=S)C1,0.00
COC1COC(=S)C[SiH2]1,2.01
COC1COC(S)=C[SiH2]1,2.27
COC(C=O)[SiH2]CC=S,2.41
COC(CO)[SiH2]C=C=S,2.62
C[OH+]C1COC(=S)C[SiH-]1,4.46

---

isomer,energy
COCc1cccc(C(C)=O)c1,0.00
COCc1cccc(CC=O)c1,0.40
COCc1cccc(C2CO2)c1,1.29